C=CCC#N with 12 partners: lowest computed barriers found (gas phase, electronic energies; relative to separate molecules; ±2 kJ/mol)

| partner | products | barrier (kJ/mol) | reaction energy (kJ/mol) |
|---|---|---|---|
| hydroxyborane | N#CCCCBO | 60 | -145 |
| 1-methoxybutadiene | CO[C@@H]1C=CC[C@H](CC#N)C1 | 96 | -171 |
| formic acid | C=CCC(=N)OC=O | 97 | -1 |
| vinyl alcohol | C=CCC(=N)CC=O | 101 | -59 |
| methyl vinyl ether | COC(C)C/C=C\C#N | 140 | -109 |
| hydrogen cyanide | N#C/C=C/CC=N | 145 | -42 |
| hydrogen chloride | C=CCC(=N)Cl | 151 | -15 |
| boron trifluoride | N#CCC(CF)B(F)F | 165 | 80 |
| hydrogen fluoride | C=CCC(=N)F | 195 | -13 |
| methylamine | CNCCCC#N | 198 | -85 |
| hydrogen sulfide | CC(S)CC#N | 203 | -96 |
| methanol | COC(C)CC#N | 212 | -84 |